Loss of methanethiol, calculated reaction energy (gas phase, electronic energies; products apart; closed-shell steps only; ±0.6 kcal/mol)

reaction energy in kcal/mol
- C=C(N)N(C)/N=C(/N)SC → C=C(N)N(C)N=C=N.CS: 29.7
- CSSC(O)C#N → CS.N#CC(O)=S: 15.9
- CSSC(C)CCO → CC(=S)CCO.CS: 22.6
- CC1=CC(N)(CS)CCN1 → CC1=CC(=N)CCN1.CS: 12.8
- C=CC(=N)CS → C=CC#N.CS: 8.0